Easiest reactions found, calculated (gas phase, no zero-point energy; reactants and products apart; closed-shell steps only)

CC(=C=S)C(F)=S
  F/C(S)=C1/CC1=S   ΔE 1.63 ± 0.02 eV   barrier 2.57 ± 0.02 eV
  CC(=S)C1=C(F)S1   ΔE 1.80 ± 0.02 eV   barrier 2.79 ± 0.02 eV
  FC1=C(C=S)CS1   ΔE 0.29 ± 0.02 eV   barrier 2.98 ± 0.03 eV
  FC(=S)C1CC1=S   ΔE 0.92 ± 0.02 eV   barrier 3.14 ± 0.02 eV
  FC(=S)C1=C(S)C1   ΔE 1.42 ± 0.02 eV   barrier 3.62 ± 0.02 eV
CSC(=N)SC.NC/C(N)=C/O
  CC(O)/C(N)=C\N.CSC(N)=S   ΔE -0.55 ± 0.04 eV   barrier 1.81 ± 0.04 eV
  CSC(NC(N)(C=O)CN)SC   ΔE -0.56 ± 0.04 eV   barrier 1.90 ± 0.04 eV
  CC(O)C(=N)CN.CSC(N)=S   ΔE -0.71 ± 0.04 eV   barrier 2.64 ± 0.04 eV
CB1CO[C@@H](N)O[C@H]1NN
  CB1COC(N)OC1=N.N   ΔE -0.97 ± 0.03 eV   barrier 2.15 ± 0.03 eV
  CB(COC=N)C(O)NN   ΔE 0.31 ± 0.03 eV   barrier 2.39 ± 0.03 eV
  CB(CO)C(NN)OC=N   ΔE 0.25 ± 0.03 eV   barrier 2.41 ± 0.03 eV
[O-]c1cccc(C(F)(F)F)c1
  Oc1[c-]c(C(F)(F)F)ccc1   ΔE 1.51 ± 0.03 eV   barrier 2.39 ± 0.03 eV
  Oc1[c-]ccc(C(F)(F)F)c1   ΔE 1.62 ± 0.03 eV   barrier 2.44 ± 0.03 eV
  [O-]/C=C1\C=CC=C1C(F)(F)F   ΔE 0.35 ± 0.03 eV   barrier 6.25 ± 0.03 eV
  Oc1c[c-]cc(C(F)(F)F)c1   ΔE 2.10 ± 0.03 eV   barrier 6.30 ± 0.04 eV
  Oc1cc[c-]c(C(F)(F)F)c1   ΔE 2.09 ± 0.03 eV   barrier 6.47 ± 0.09 eV
C#Cc1cccc([O-])c1
  C#Cc1[c-]c(O)ccc1   ΔE 1.60 ± 0.02 eV   barrier 2.43 ± 0.02 eV
  C#Cc1cc[c-]c(O)c1   ΔE 1.61 ± 0.02 eV   barrier 2.43 ± 0.02 eV
  [C-]1=CO[C@@]23C=C[C@H]4[C@@H]2[C@]143   ΔE 4.66 ± 0.02 eV   barrier 6.02 ± 0.02 eV
  C#CC1=CC=C/C1=C\[O-]   ΔE 0.30 ± 0.02 eV   barrier 6.19 ± 0.02 eV
  C#Cc1c[c-]cc(O)c1   ΔE 2.09 ± 0.02 eV   barrier 6.29 ± 0.02 eV
  C#Cc1[c-]ccc(O)c1   ΔE 2.18 ± 0.02 eV   barrier 6.51 ± 0.09 eV
CC1=NPCN1C
  CC1=N[P-]C[NH+]1C   ΔE 1.83 ± 0.02 eV   barrier 2.25 ± 0.02 eV
  CC1=[N+](C)C[P-]N1   ΔE 1.00 ± 0.02 eV   barrier 2.41 ± 0.02 eV